Isomers by computed energy, kJ/mol (gas phase, no zero-point energy; best shapes found)

CCC1=COC=CC1C < C#C[C@H](C)[C@@H](C=O)CC < CC[C@H]1C(C)=C=C[C@@H]1O
0, 94 ± 2, 254 ± 8

C[C@H]1[C@H](C)C(=O)[C@H](N)[C@@]1(C)F < C=C[C@](C)(F)[C@@H](N)C(=O)CC < CCC(=O)[C@@H]1N[C@@H](C)[C@]1(C)F < CCC(=O)[C@@]1(N)[C@H](C)[C@]1(C)F
0, 86 ± 3, 94 ± 3, 106 ± 3

CC(C)=C(C=O)/N=C(\C)N=N < C=C(N=N)/N=C(\C=O)C(C)C < C=C(C)/C(C=O)=N\C(C)N=N
0, 32 ± 3, 37 ± 3

CC(=S)C1=C2CC=C2N=N[C]1 < C=C1C=C1/N=N\C#CC(C)=S < CC(=S)C#C/N=N\C1=C2CC21
0, 107 ± 9, 193 ± 9

CBOC(C)C(C)=N < CBOCCC(C)=N < BOCC(C)C(C)=N < C[BH2-][O+]1CC1C(C)=N
0, 5 ± 2, 52 ± 2, 278 ± 2

CCC/C(=N\O)C(C)=O < CC(=O)C(C)C/C=N\O < C[C@H]1C/C(=N\O)[C@@]1(C)O < C=CC/C(NO)=C(\C)O < C=CC(C)(O)C(=C)NO
0, 17 ± 3, 75 ± 3, 107 ± 3, 127 ± 3